Calculated reactions (electronic energies, gas phase; relative to separate molecules; closed-shell steps only)

Reactions of C=C(OC)C1=CCC1

| product | barrier (kcal/mol) |
|---|---|
| C=CC(=C)C(=C)OC | 36 ± 1 |
| C=[O+][C-](C)C1=CCC1 | 59 ± 1 |
| C=C=C1CCC1.C=O | 67 ± 1 |
| CO/C(C)=C1/C=CC1 | 81 ± 1 |
| CO/C(C)=C1/[C@@H]2C[C@H]12 | 87 ± 1 |

Reactions of CP1ON=C(C#N)C1(Cl)Br

| product | barrier (kcal/mol) |
|---|---|
| CP1ON(Br)C(C#N)=C1Cl | 45 ± 2 |
| C=[P+]1O[N-][C@H](C#N)[C@@]1(Cl)Br | 71 ± 2 |
| C=[P+]1O[N-][C@H](C#N)[C@]1(Cl)Br | 71 ± 2 |

Reactions of NC1=C(O)CCN1O

| product | barrier (kcal/mol) |
|---|---|
| NC1=NCCC1(O)O | 30 ± 1 |
| NC1=NCC=C1O.O | 34 ± 1 |
| [NH3+]/[C-]=C(\O)CCN=O | 88 ± 1 |
| CC/C(O)=C(/N)N=O | 107 ± 1 |

Reactions of C/N=C(\Br)CN.CC1OCP1

| product | barrier (kcal/mol) |
|---|---|
| C/N=C/CN.CC1OCP1Br | 42 ± 1 |
| CN[C@](Br)(CN)P1CO[C@@H]1C | 45 ± 1 |
| C[C@H]1OCP1N(C)[C@@H](Br)CN | 52 ± 2 |

Reactions of COCN(C)C#[NH+]

| product | barrier (kcal/mol) |
|---|---|
| CO/C=[N+](\C)C=N | 49 ± 1 |
| C=O.CN=C=[NH+]C | 69 ± 1 |
| C=O.CN(C)C#[NH+] | 71 ± 1 |
| C=[O+]C[NH+](C)[C-]=N | 76 ± 2 |

Reactions of CCN(O)/C(C=O)=C(/C)NC

| product | barrier (kcal/mol) |
|---|---|
| CC/N=C(C=O)\C(C)=N\C.O | 22 ± 1 |
| C/N=C(C)/C(C=O)=N/O.CC | 64 ± 1 |
| C=C.CNC(C)/C(C=O)=N\O | 65 ± 1 |

Reactions of C#C[Si]1(S)OC(=C)CC1=S

| product | barrier (kcal/mol) |
|---|---|
| C#C[Si]1([S-])[O+]=C(C)CC1=S | 32 ± 1 |
| C#C[Si](=S)OC(=C)CC=S | 51 ± 1 |
| C#C.C=C1CC(=S)[Si](=S)O1 | 52 ± 1 |
| C=C1CC(=S)[Si]2(O1)SC2=C | 53 ± 1 |
| O=C1CC=C=[Si](S)C(=S)C1 | 58 ± 1 |
| C#CCC(=S)[Si](O)(S)C#C | 79 ± 1 |

Reactions of N#CC1(NO)CCS1

| product | barrier (kcal/mol) |
|---|---|
| N#C/C(CC[S-])=[NH+]\O | 35 ± 1 |
| N#C/C(CCS)=N\O | 40 ± 2 |
| N#CC1(O)CCSN1 | 50 ± 1 |
| C=C(C#N)NO.C=S | 52 ± 1 |
| N=C=C1CCS1.N=O | 59 ± 1 |
| C=C.N#CC(=S)NO | 63 ± 1 |
| CCS/C(C#N)=N/O | 97 ± 1 |